Loss of hydrogen fluoride, calculated reaction energy (gas phase, no zero-point energy; products apart; closed-shell steps only; ±0.03 eV)

(reaction energy; eV)
- CS[C@]1(F)CCCC[C@H]1O → CS[C]CCCCC=O.F: 3.11
- CCC1=C(Br)C(F)CNC1 → CCC1=C(Br)C=CNC1.F: 0.28
- CCC(N)(F)CCF → C=CC(N)(F)CC.F: 0.61
- C=NC(F)(CC)C(=N)N → C=N/C(=C/C)C(=N)N.F: 0.77
- F[C@H]1C[C@@]1(F)SS → F.FC1=C(SS)C1: 1.63
- C[C@H]([SiH3])[C@@](C)(F)[C@@H]1CO1 → C/C([SiH3])=C(/C)C1CO1.F: 0.66
- CC1(F)CC(=N)C1 → CC1=CC(=N)C1.F: 0.71
- CC(O)[BH2-][NH+](CF)CNN → C=[N+]([BH2-]C(C)O)CNN.F: 0.52
- CC(C)CC(F)(F)CP → CC(C)C/C(F)=C/P.F: 0.87
- CONC(F)NS → CON/C=N/S.F: 0.56
- C/C=C(F)/C(CC)=N\O → CC=C=C(CC)N=O.F: 1.64
- CCC1OC(C)=CC1(F)F → CCc1oc(C)cc1F.F: 0.47
- C=C(F)[C@H](C[C@H](C)CC)ON → C=C=C(CC(C)CC)ON.F: 1.09
- CN1CNCC(C)(F)P1C → C=C1CNCN(C)P1C.F: 0.68
- CC(C)(PF)C(F)S → CC(C)(C=S)PF.F: 0.45